Computed reactions and barriers (gas phase, electronic energies; relative to separate molecules; products apart, ions in contact; closed-shell steps only; from a machine-learned potential)

CC1CCC/C(=[CH:1]/C)C1=[O:2]>>C[C@@H]1CCCC2=C1[O:2][C@H:1]2C
formed C1-O2
barrier 56 ± 1 kcal/mol, reaction energy 28 ± 1 kcal/mol

CCC[NH:1][CH:2](CC)[CH2:3]C>>CCC/[N:1]=[CH:2]\CC.C[CH3:3]
broken N1-H4, C2-C3; formed C3-H4
barrier 102 ± 1 kcal/mol, reaction energy 17 ± 1 kcal/mol

CCCN[CH:1]([CH2:2]C)[CH2:3]C>>CCCN/[CH:1]=[CH:2]/C.C[CH3:3]
broken C1-C3, C2-H4; formed C3-H4
barrier 106 ± 1 kcal/mol, reaction energy 17 ± 1 kcal/mol

CCC(CC)[NH:3][CH2:2][CH2:1]C>>CCC(CC)[N:3]=[CH2:2].C[CH3:1]
broken C1-C2, N3-H4; formed C1-H4
barrier 110 ± 1 kcal/mol, reaction energy 16 ± 1 kcal/mol

CC[N:2](C(OC)=[CH2:1])[CH2:3][CH3:4]>>CC/[N:2]=C(\OC)[CH3:1].[CH2:3]=[CH2:4]
broken N2-C3, C4-H5; formed C1-H5
barrier 54 ± 1 kcal/mol, reaction energy 12 ± 1 kcal/mol

CC[N:2](C(OC)=[CH2:1])[CH2:3][CH3:4]>>CC/[N:2]=C(/OC)[CH3:1].[CH2:3]=[CH2:4]
broken N2-C3, C4-H5; formed C1-H5
barrier 56 ± 1 kcal/mol, reaction energy 8 ± 1 kcal/mol

CCN(CC)C(=[CH2:1])[O:2][CH3:3]>>CCN(CC)C([CH2:1][CH3:3])=[O:2]
broken O2-C3; formed C1-C3
barrier 64 ± 1 kcal/mol, reaction energy -37 ± 1 kcal/mol

CC1([BH2-][SH+]CCCCS)O[N:1]2C1=N[O:2]2>>CC1([BH2-][SH+]CCCCS)O[N:1]=C1N=[O:2]
broken N1-O2
barrier 6 ± 1 kcal/mol, reaction energy -48 ± 2 kcal/mol

C[C:1]1([BH2-][SH+]CCCCS)[O:2][N:3]2[O:4][N:5]=[C:6]12>>C[C:1]([BH2-][SH+]CCCCS)=[O:2].[N:3](=[O:4])[C:6]#[N:5]
broken C1-C6, O2-N3, O4-N5
barrier 18 ± 2 kcal/mol, reaction energy -69 ± 1 kcal/mol

CC1([BH2-][SH+]CCCCS)O[N:1]2[O:2][N:3]=[C:4]12>>CC([BH2-][SH+]CCCCS)(O[N:1]=[O:2])[C:4]#[N:3]
broken N1-C4, O2-N3
barrier 20 ± 2 kcal/mol, reaction energy -92 ± 1 kcal/mol

NC(S)[NH:1]N.S=c1nc[nH]n[c:2]1[Br:3]>>NC(S)[NH+:1](N)[c:2]1n[nH]cnc1=S.[Br-:3]
broken C2-Br3; formed N1-C2
barrier 14 ± 1 kcal/mol, reaction energy -10 ± 1 kcal/mol

Brc1n[nH][cH:3]nc1=[S:2].NNC(N)[SH:1]>>NNC(N)[S:1][S:2]C1=N[CH2:3]NN=C1Br
broken S1-H4; formed S1-S2, H4-C3
barrier 61 ± 1 kcal/mol, reaction energy -10 ± 1 kcal/mol

CC1CC[N:2]([CH3:3])[C:4](C)(C)C1=[CH2:1]>>CC(CC[N:2]=[CH2:3])C([CH3:1])=[C:4](C)C
broken N2-C4, C3-H5; formed C1-H5
barrier 53 ± 1 kcal/mol, reaction energy 10 ± 1 kcal/mol

CC1C[CH2:2][N:3](C)[C:4](C)(C)C1=[CH2:1]>>CC(C/[CH:2]=[N:3]\C)C([CH3:1])=[C:4](C)C
broken C2-H5, N3-C4; formed C1-H5
barrier 74 ± 1 kcal/mol, reaction energy 10 ± 1 kcal/mol